Isomers, calculated energies in kcal/mol (electronic energies, gas phase; best shapes found; machine-learned potential, ±0.6 kcal/mol)

C=C=CC1=N[C@H](F)[C@@H](O)S1 < C=C=CC1=N[C@H](F)[C@H](S)O1 < C=C=C=C=N[C@H](F)[C@@H](O)S
0, 3, 40

CCN1COC(C)C1=O < CCN1COCCC1=O < C=CC(=O)N(CC)CO < C/C=C([O-])\[N+](=C\C)CO
0, 2, 11, 49